Loss of carbon monoxide, calculated (gas phase, no zero-point energy; closed-shell steps only; machine-learned potential)

(barrier; eV)
N#CC(=S)C(=O)C=O>>N#CC(S)=C=O.[C-]#[O+]  1.31 ± 0.02
O=C(Br)SC(O)CO>>OCC(O)SBr.[C-]#[O+]  2.92 ± 0.09
CC(=O)C(=O)OS>>CC(=O)OS.[C-]#[O+]  3.10 ± 0.02
CO/C(=C/O)C(C)=C=O>>C/C=C(/C=O)OC.[C-]#[O+]  1.63 ± 0.02
C=COC(=O)[SiH3]>>C=CO[SiH3].[C-]#[O+]  1.21 ± 0.02
CC([SiH3])C(=O)C=O>>CC([SiH3])[C]O.[C-]#[O+]  2.71 ± 0.02
CN1[C@@H]2C(=O)O[C@@H]21>>C/N=C/C=O.[C-]#[O+]  2.14 ± 0.02
O=C=C(O)CCO>>OC1CCO1.[C-]#[O+]  2.64 ± 0.02
O=C=C(CBr)OC=O>>O=C=C(O)CBr.[C-]#[O+]  2.86 ± 0.02
O=C=C(O)CCO>>O=CCCO.[C-]#[O+]  2.74 ± 0.01
CC/C=C(\C=N)C=O>>CCC=C=CN.[C-]#[O+]  2.75 ± 0.02
N#C/C(C=O)=C\N>>N=C=C=CN.[C-]#[O+]  3.08 ± 0.02